Lowest calculated barriers found (electronic energies, gas phase; products apart; machine-learned potential)

reaction, barrier, reaction energy (kcal/mol)
C=C1C(=C=S)[C@@H](S)N[C@@H]1C -> C=C1C(=C=S)[C@@H]([S-])[NH2+][C@@H]1C | 30.4 ± 0.7 | +19.5 ± 0.7
C=C1C(=C=S)[C@@H](S)N[C@@H]1C -> C=C1C(=C=S)C=NC1C.S | 33.6 ± 0.7 | +8.9 ± 0.7
C=C1C(=C=S)[C@@H](S)N[C@@H]1C -> C=C(C#C[S-])C(C)/[NH+]=C/S | 45.3 ± 0.8 | +41.3 ± 0.7
C=C1C(=C=S)[C@@H](S)N[C@@H]1C -> C=C(C=C=S)C(C)NC=S | 47.8 ± 0.7 | -2.9 ± 0.7
C=C1C(=C=S)[C@@H](S)N[C@@H]1C -> CC1=C2C(=S)S[C@H]2N[C@@H]1C | 50.1 ± 0.7 | -7.8 ± 0.7
CCC(C)(Cl)OC(O)O -> C=C(CC)OC(O)O.Cl | 37.1 ± 0.6 | +20.5 ± 0.6
CCC(C)(Cl)OC(O)O -> CCC(C)(O)Cl.O=CO | 39.8 ± 0.6 | -0.3 ± 0.6
CCC(C)(Cl)OC(O)O -> CCC(C)(Cl)OC=O.O | 45.1 ± 0.6 | +3.3 ± 0.6
CO[C@@]1(C)N[C@@](C)(F)[C@@H](O)O1 -> CO[C@](C)(O)N[C@@](C)(F)C=O | 52.4 ± 0.8 | +11.5 ± 0.8
CO[C@@]1(C)N[C@@](C)(F)[C@@H](O)O1 -> C=C(OC)O[C@H](O)[C@@](C)(N)F | 78.1 ± 0.8 | +22.5 ± 0.8
CO[C@@]1(C)N[C@@](C)(F)[C@@H](O)O1 -> CO[C@H](O)[C@](C)(F)NC(C)=O | 82.2 ± 0.8 | -7.7 ± 0.8
CO[C@@]1(C)N[C@@](C)(F)[C@@H](O)O1 -> C.COC1=N[C@@](C)(F)[C@@H](O)O1 | 89.0 ± 0.8 | +7.1 ± 0.8
C=C1CC1C#CF -> C#CCC=C=CF | 41.9 ± 0.5 | -17.1 ± 0.5
C=C1CC1C#CF -> FC#CCC1=CC1 | 65.5 ± 0.5 | +14.1 ± 0.5
C=C1CC1C#CF -> C#CCCC#CF | 72.1 ± 2.1 | -5.5 ± 0.5